Computed reactions, easiest found (gas phase, electronic energies; products apart; machine-learned potential)

Reactant: CC[C@](O)(N=S)[C@@H](N)S
Product: CC/C(O)=N/S.NC=S
Reaction energy: -14.6 ± 2.1 kcal/mol
Barrier: 14.1 ± 2.1 kcal/mol

Reactant: CC[C@](O)(N=S)[C@@H](N)S
Product: CC[C@]1(O)NSS[C@@H]1N
Reaction energy: -30.4 ± 2.1 kcal/mol
Barrier: 30.6 ± 2.1 kcal/mol

Reactant: CC[C@](O)(N=S)[C@@H](N)S
Product: CC[C@](O)(N=S)[C@@H]([NH3+])[S-]
Reaction energy: +16.7 ± 2.1 kcal/mol
Barrier: 32.9 ± 2.1 kcal/mol

Reactant: CC[C@](O)(N=S)[C@@H](N)S
Product: C=C.NC(S)/C(O)=N\S
Reaction energy: +9.6 ± 2.1 kcal/mol
Barrier: 40.5 ± 2.1 kcal/mol

Reactant: CC[C@](O)(N=S)[C@@H](N)S
Product: CC[C@]([O-])([NH+]=S)[C@@H](N)S
Reaction energy: +26.1 ± 2.1 kcal/mol
Barrier: 45.1 ± 2.1 kcal/mol

Reactant: CC[C@](O)(N=S)[C@@H](N)S
Product: CC[C@]1(O)NSN[C@H]1S
Reaction energy: -13.5 ± 2.1 kcal/mol
Barrier: 45.2 ± 2.1 kcal/mol

Reactant: CC[C@](O)(N=S)[C@@H](N)S
Product: CCC(O)(C=N)N=S.S
Reaction energy: +21.1 ± 2.1 kcal/mol
Barrier: 47.4 ± 2.1 kcal/mol

Reactant: C=C(CO)/C(C)=C(\F)S
Product: C=C(CO)C(C)=C=S.F
Reaction energy: +8.0 ± 0.6 kcal/mol
Barrier: 48.1 ± 0.6 kcal/mol

Reactant: C=C(CO)/C(C)=C(\F)S
Product: C=C=C(C)C(F)S.C=O
Reaction energy: +31.3 ± 0.6 kcal/mol
Barrier: 59.2 ± 0.7 kcal/mol

Reactant: C=C(CO)/C(C)=C(\F)S
Product: C/C(=C(/F)S)C1(C)CO1
Reaction energy: +7.2 ± 0.6 kcal/mol
Barrier: 64.7 ± 0.7 kcal/mol

Reactant: C=C(CO)/C(C)=C(\F)S
Product: CC1=C(C)C(F)(S)OC1
Reaction energy: -23.6 ± 0.6 kcal/mol
Barrier: 90.9 ± 0.6 kcal/mol